Calculated reactions, lowest barriers found (gas phase, electronic energies; products apart; closed-shell steps only; machine-learned potential, ±0.6 kcal/mol)

# CP(C)CCCCO
  C=CCCP(C)C.O   barrier 72 kcal/mol, energy change 11 kcal/mol  (loss of water)
  C=O.CCCP(C)C   barrier 93 kcal/mol, energy change 18 kcal/mol  (loss of formaldehyde)